Isomers, calculated energies in kcal/mol (gas phase, electronic energies; best shapes found; ±0.5 kcal/mol)

| isomer | energy |
|---|---|
| F/C=C/C=C\CCl | 0 |
| C=C[C@@H]1[C@@H](F)[C@H]1Cl | 15 |
| C[C@]1(Cl)[C@@H]2[C@@H](F)[C@@H]21 | 25 |
| F[C@H]1[C@@H]2[C@@H](CCl)[C@H]12 | 27 |
| FCC1C=C1CCl | 33 |

---

| isomer | energy |
|---|---|
| NO[C@@H](F)[C@H]1CS1 | 0 |
| C=C(S)C(F)ON | 2 |
| NOC(F)/C=C\S | 3 |
| NO/C(F)=C\CS | 7 |

---

| isomer | energy |
|---|---|
| CC(C)=C(N)/C(N)=C/Br | 0 |
| C=C(C)/C(N)=C(/N)CBr | 1 |
| CC1(C)C(N)=C(N)C1Br | 3 |
| CC(C)C(=[NH2+])/C([NH-])=C/Br | 26 |

---

| isomer | energy |
|---|---|
| O=C1CC2CCP1C2 | 0 |
| CP1CCC=CC1=O | 10 |
| CP1CC=CC=C1O | 18 |
| C/P=C/C/C=C\C=O | 39 |
| C/P=C/CCC=C=O | 40 |
| C=PCCCC=C=O | 43 |
| CP1CCC2C=C1O2 | 69 |

---

| isomer | energy |
|---|---|
| C/N=C\C(C)(/N=C/N)OC | 0 |
| C/N=C\C(C)(NC=N)OC | 3 |
| C=N[C@@H]1[C@H](N)N[C@]1(C)OC | 10 |

---

| isomer | energy |
|---|---|
| C#C/C(C)=C/C(=O)C(C)(C)C | 0 |
| C#CC(=C)/C=C(/O)C(C)(C)C | 17 |
| C=C1C(C)=C1C(=O)C(C)(C)C | 17 |
| C#CC(C)=C=C(O)C(C)(C)C | 24 |
| CC(=C=CO)C#CC(C)(C)C | 25 |